Calculated reactions, lowest barriers found (gas phase, no zero-point energy; products apart; closed-shell steps only; from a machine-learned potential)

**O=CNOC1CC1**

| product | reaction energy (kcal/mol) | barrier (kcal/mol) | kind |
|---|---|---|---|
| N=COCCC=O | -44 ± 1 | 43 ± 1 |  |
| O/C=N/OC1CC1 | +4 ± 1 | 45 ± 1 | [1,3] hydrogen shift |
| O[C@H]1NO[C@H]2C[C@@H]12 | +3 ± 1 | 78 ± 1 |  |

**CC(O)(C(=C=O)C=O)C1C=C1**

| product | reaction energy (kcal/mol) | barrier (kcal/mol) | kind |
|---|---|---|---|
| CC(=O)C1C=C1.O=C=C=CO | +30 ± 1 | 31 ± 1 |  |
| C[C@]1(O)C2=CO[C@H]3[C@@H](C2=O)[C@H]31 | +12 ± 1 | 39 ± 1 |  |
| C1=CC1.CC(=O)C(=C=O)C=O | +13 ± 1 | 49 ± 1 |  |
| CC(=O)C1C=C1.O=C=CC=O | +13 ± 1 | 65 ± 1 |  |
| C[C@]1(C2C=C2)OC(=O)[C@@H]1C=O | -7 ± 1 | 69 ± 1 |  |
| CC(O)=C1C=C1.O=C=C=CO | +52 ± 1 | 71 ± 1 |  |

**NCN1SC1C(=S)Cl**

| product | reaction energy (kcal/mol) | barrier (kcal/mol) | kind |
|---|---|---|---|
| N/C=N/S/C=C(\S)Cl | -16 ± 1 | 35 ± 1 |  |
| NC/N=[S+]\C=C(\[S-])Cl | +6 ± 1 | 41 ± 1 | ring opening |
| C=NC(SN)C(=S)Cl | -8 ± 1 | 43 ± 2 |  |
| NC/N=C(\S)C(=S)Cl | -19 ± 1 | 45 ± 2 |  |
| Cl.NCN1SC1=C=S | +33 ± 1 | 50 ± 1 | loss of hydrogen chloride |
| C=N.S=C(Cl)C1NS1 | +20 ± 1 | 54 ± 1 |  |
| NCN1S/C1=C(\S)Cl | +10 ± 1 | 65 ± 1 | [1,3] hydrogen shift |

**C[C@H]1C[C@](Cl)(N(C)CF)O1**

| product | reaction energy (kcal/mol) | barrier (kcal/mol) | kind |
|---|---|---|---|
| C/C=C\C(=O)N(C)CF.Cl | -10 ± 1 | 36 ± 1 | loss of hydrogen chloride |
| C=C(Cl)N(C)CF.CC=O | +13 ± 1 | 46 ± 1 | retro-[2+2] cycloaddition |
| C=CC.CN(CF)C(=O)Cl | -5 ± 1 | 48 ± 1 | retro-[2+2] cycloaddition |

**C=C=C=C1COC(=O)C1=O**

| product | reaction energy (kcal/mol) | barrier (kcal/mol) | kind |
|---|---|---|---|
| C=C=C=C=C.O=C=O.[C-]#[O+] | +6 ± 1 | 60 ± 2 |  |
| O=C1OCC(C2=C=C2)=C1O | +26 ± 1 | 73 ± 1 |  |
| C=C=C=C(C=O)C(=O)C=O | +18 ± 1 | 79 ± 1 |  |

**CCC1=N[SiH2]N=C(CO)O1**

| product | reaction energy (kcal/mol) | barrier (kcal/mol) | kind |
|---|---|---|---|
| CC/C=N\[SiH]=N/C(=O)CO | +25 ± 1 | 58 ± 1 |  |
| C/C=C1\N[SiH2]N=C(CO)O1 | +11 ± 1 | 76 ± 1 | [1,3] hydrogen shift |
| [C-]#[N+][SiH2]/N=C(/CC)OCO | +23 ± 1 | 81 ± 1 |  |